Calculated reactions, lowest barriers found (gas phase, no zero-point energy; relative to separate molecules; ±0.9 kcal/mol)

Reactant: C=Nc1cnoc1.CC(=O)SNO
Product: C[C@]1(SNO)OCN=C2C=NO[C@H]21
Barrier: 31.7 kcal/mol
Reaction energy: -3.9 kcal/mol

Reactant: C=Nc1cnoc1.CC(=O)SNO
Product: C[C@]1(SNO)CN=C2C=NO[C@@H]2O1
Barrier: 34.6 kcal/mol
Reaction energy: -1.1 kcal/mol